Loss of ketene: 9 computed examples (electronic energies, gas phase; products apart; closed-shell steps only; machine-learned potential, ±0.6 kcal/mol)

(reaction energy, barrier; kcal/mol)
- CPN=C=C(N)OC(C)=O → C=C=O.C[PH]#[N+]/C=C(\N)[O-]: -4.4, 41.0
- C=C/C=C(\C=O)CC(C)=O → C=C=O.C=CCC(=C)C=O: +32.1, 76.5
- CPN=C=C(N)OC(C)=O → C=C=O.CPN=C=C(N)O: +38.1, 73.3
- C=C(F)OC(=C)CF → C=C(F)CF.C=C=O: +8.6, 72.8
- C=C(O)OC(NC)SCCC → C=C=O.CCCSC(O)NC: +13.2, 47.8
- C=C(O)C(C=N)(CC)CC → C=C=O.CCC(C=N)CC: +17.3, 92.9
- C=COC=C=NOCC → C#CNOCC.C=C=O: +17.8, 66.4
- C=C/C=C(\C=O)OC(C)=O → C=C=O.C=CCC(=O)C=O: +32.9, 70.1
- C=C/C=C\C(=O)OC(C)=O → C=C/C=C\C(=O)O.C=C=O: +23.9, 37.5